Computed reactions, easiest found (gas phase, no zero-point energy; products apart; ±0.5 kcal/mol)

CO/C=C\NCO
  C=O.CO/C=C\N   barrier 45 kcal/mol   ΔE = 18 kcal/mol
  C=O.COCC=N   barrier 46 kcal/mol   ΔE = 19 kcal/mol
  C=N/C=C\OC.O   barrier 62 kcal/mol   ΔE = 13 kcal/mol
  COC1CNCO1   barrier 69 kcal/mol   ΔE = -12 kcal/mol